Isomers by computed energy, kcal/mol (electronic energies, gas phase; best shapes found; machine-learned potential, ±0.5 kcal/mol)

F[C@@H]1C=CC[C@H]1F < C=C/C=C/C(F)F < C=C/C=C\C(F)F < FC(F)C1C=CC1
0.0, 8.7, 10.6, 18.3